Calculated relative energies of isomers, kcal/mol (gas phase, no zero-point energy; best shapes found; ±0.6 kcal/mol)

C=C(Br)/C=C/C(C)(C)C < C=C=CC(Br)C(C)(C)C < C#CC(Br)C(C)(C)CC
0.0, 13.7, 18.0

C[C@@H]1CCS[C@H](N)[C@@H]1N < CC(CN)CCSC=N < C[C@H](CCS)[C@@H](N)C=N
0.0, 18.7, 20.2

CC(=O)NN(C(C)=O)C(=O)O < CC(=O)NN(CC=O)C(=O)O < CC(=O)N/N=C(\O)OCC=O < CC(=O)NN(C(=O)O)C1CO1
0.0, 15.0, 34.5, 36.3

C/C(=N/O)N(C)O < CO/N=C(/C)NO < C=C(NO)NOC
0.0, 0.9, 19.9